Calculated reactions (gas phase, no zero-point energy; relative to the pair in contact; machine-learned potential, ±4 kJ/mol)

reaction, barrier (kJ/mol)
C=[N+]([O-])[O-].CC(C)(C)C1C=CCC1>>CC(C)(C)[C@H]1CC[C@@H](CN=O)[C@H]1[O-],103
C=[N+]([O-])[O-].CC(C)(C)C1C=CCC1>>CC(C)(C)[C@H]1CC[C@@H]([O-])[C@H]1CN=O,140
C=[N+]([O-])[O-].CC(C)(C)C1C=CCC1>>C=N[O-].CC(C)(C)C1CCC=CO1,334